Isomers by computed energy, kJ/mol (electronic energies, gas phase; best shapes found; machine-learned potential)

N#CC(=O)C1=C=COC(S)=C1 < N#CC(=O)C1=C=COC(=S)C1 < N#CC(=[OH+])C1=C=COC([S-])=C1
0, 2 ± 3, 67 ± 9

C=C1S[C@H](N)[C@H](C)C1=O < CC(=S)C(=O)C/C=C\N < CC(=S)C(=O)C/C=C/N < C=CC(N)SC(C)=C=O
0, 61 ± 3, 73 ± 3, 118 ± 3

C/C=C1\C[O+]=C(CC(F)F)O1 < C=CC(=C)/[O+]=C(\O)CC(F)F < CC#CC/[O+]=C(\O)CC(F)F < C=C=C(C)[OH+]C(=O)CC(F)F < CC#CC[OH+]/C(O)=C/C(F)F < CC#CCO/C([OH2+])=C/C(F)F
0, 54 ± 3, 95 ± 3, 175 ± 3, 257 ± 3, 282 ± 3

CS(=O)(=O)C(N)C(=O)NCC(=O)O < CS(=O)(=O)/C(N)=C(\O)NCC(=O)O < C=S(=O)(O)C(N)C(=O)NCC(=O)O
0, 57 ± 4, 195 ± 4